Loss of hydrogen fluoride: 10 computed examples (gas phase, electronic energies; products apart, ions in contact; closed-shell steps only; machine-learned potential)

barrier, reaction energy in kJ/mol
O[C@H](F)[C@H](O)CCl → F.O/C=C(\O)CCl: 252 ± 2, 68 ± 2
OCC(O)CF → C=C(O)CO.F: 294 ± 2, 39 ± 2
C=C(F)[C@](C)(F)[C@@](C)(N)CC → C#C[C@](C)(F)[C@@](C)(N)CC.F: 327 ± 3, 111 ± 3
CC(C)(F)N1CC1Br → C=C(C)N1CC1Br.F: 191 ± 2, 87 ± 2
CC#C[C@H](O)[C@H](O)CF → C=C(O)C(O)C#CC.F: 296 ± 3, 41 ± 3
O=C([O-])CC(=O)F → F.O=C1C=C([O-])O1: 138 ± 2, 61 ± 2
C[C@H]1O[C@H](Cl)CC[C@@]1(N)F → C[C@H]1O[C@H](Cl)CCC1=N.F: 189 ± 3, 74 ± 3
C=C1OCC=C(C(=O)F)O1 → C=C1OC=CC(=C=O)O1.F: 385 ± 3, 171 ± 3
OCCC[C@H](O)[C@@H](O)C(F)(F)F → F.OCCCC(O)C(O)=C(F)F: 329 ± 4, 131 ± 4
CCONC(C)F → C=CNOCC.F: 283 ± 2, 80 ± 2